Isomers by computed energy, kcal/mol (gas phase, electronic energies; best shapes found; from a machine-learned potential, ±0.7 kcal/mol)

| isomer | energy |
|---|---|
| CC1=C(C=N)CNC1(C)N | 0.0 |
| CC(=N)/C(C)=C(/C=N)CN | 15.6 |
| C[C@]12NC[C@H](C=N)[C@@]1(C)N2 | 16.5 |
| C=NC(C)(N)/C(C)=C/C=N | 21.5 |
| C[C@@H]1[C@](C)(N)NC[C@]12C=N2 | 28.9 |
| CC1=C(C=N)[CH-][NH2+]C1(C)N | 49.0 |

---

| isomer | energy |
|---|---|
| CC[C@H]1CBC[C@@H]1C | 0.0 |
| CC[C@H]1CBC[C@H]1C | 1.2 |
| CBC[C@H]1CC[C@@H]1C | 18.7 |
| B[C@H]1[C@H](CC)C1(C)C | 25.4 |
| BCC(CC)C(=C)C | 26.0 |